Computed reactions, easiest found (gas phase, no zero-point energy; reactants and products apart; closed-shell steps only; ±0.03 eV)

reaction, reaction energy, barrier (eV)
C[C@H]1NCO[C@@]12CSC2=O -> C[C@H]1NCO[C@@]12CS2.[C-]#[O+] | 0.71 | 2.15
C[C@H]1NCO[C@@]12CSC2=O -> C=N[C@H](C)[C@@]1(O)CSC1=O | 0.32 | 2.31
C[C@H]1NCO[C@@]12CSC2=O -> C=C1OCNC1C.O=C=S | -0.06 | 2.32
NC1(Cl)C=NO1.O=C=C(F)P -> O/C(NC1(Cl)C=NO1)=C(/F)P | -1.01 | 1.06
CCN(C)[C@]1(F)C[C@]1([SiH3])Cl -> CCN(C)C1(F)C=C1[SiH3].Cl | 1.35 | 3.12
CCN(C)[C@]1(F)C[C@]1([SiH3])Cl -> CCN(C)C1(F)CC1=[SiH2].Cl | 1.80 | 3.32
CCN(C)[C@]1(F)C[C@]1([SiH3])Cl -> C=C.CN[C@]1(F)C[C@]1([SiH3])Cl | 0.96 | 3.39
C=C(C)ONC.COC(S)=C=O -> CNOC(C)CC(=O)C(=S)OC | -2.04 | 1.03